Isomers by computed energy, kJ/mol (electronic energies, gas phase; best shapes found; from a machine-learned potential)

N#CC1=C(O)[C@@H](O)[C@H](S)S1  0
N=C=C1S[C@@H](S)[C@H](O)C1=O  49 ± 3
N=CC(=C=O)SC(S)C=O  81 ± 3
N=CC1=C([O-])C(O)C2S[S+]12  93 ± 3
N=C=C(S)C(=O)C(O)C=S  114 ± 3
O=C1[C@@H](O)[C@H](S)S[C@@]12C=N2  133 ± 3

---

CN(N)C(=O)NSC(=O)C=S  0
CN(N)C(=O)SC1NSC1=O  7 ± 3
CN(N)C(=O)S/C=C(\[O-])[S+]=N  181 ± 9

---

C=C(C)C(=N)C=O  0
CC1=C(C=O)NC1  68 ± 2
CC1=CN/C1=C\O  111 ± 2
C=C1CN/C1=C/O  112 ± 2
CC1C=[NH+]/C1=C/[O-]  167 ± 2

---

CCC(C)(F)C(=O)CC(N)=O  0
C[C@@]1(F)CCO[C@@H]1CC(N)=O  18 ± 3
CC(F)(/C=C/C(N)=O)CCO  70 ± 3
C[C@@]1(F)CCO[C@@H]1CC(=N)O  71 ± 3
C[C@@]1(F)CCO[C@@H]1/C=C(\N)O  118 ± 3